Lowest calculated barriers found (gas phase, no zero-point energy; reactants and products apart; machine-learned potential, ±0.6 kcal/mol)

# O=C1[C@H]2[C@@H]1CN2O
* [O-]C1=CC[N+](O)=C1, barrier 2.1 kcal/mol; reaction energy -17.8 kcal/mol
* ON1C=CC1.[C-]#[O+], barrier 38.7 kcal/mol; reaction energy -16.5 kcal/mol

# C[C@]12S[C@H](OC1=O)O[C@H]2S
* C[C@]1(C=S)S[C@@H](O)OC1=O, barrier 43.0 kcal/mol; reaction energy 3.0 kcal/mol
* C[C@@H]1S[C@@H](OC=S)OC1=O, barrier 73.5 kcal/mol; reaction energy 3.8 kcal/mol
* C[C@]1([C@@H](O)S)S[C]OC1=O, barrier 75.3 kcal/mol; reaction energy 39.1 kcal/mol
* O=C1O[C@@H]2O[C@@H](S)[C@H]1CS2, barrier 94.3 kcal/mol; reaction energy -0.8 kcal/mol

# CC1CON=C1CS
* C[C@H]1CON[C@]12CS2, barrier 37.7 kcal/mol; reaction energy 15.4 kcal/mol
* CC1CON/C1=C/S, barrier 71.9 kcal/mol; reaction energy 15.9 kcal/mol
* CC(C)=C(CS)N=O, barrier 78.3 kcal/mol; reaction energy 20.8 kcal/mol
* C=C(C)C(CS)N=O, barrier 84.7 kcal/mol; reaction energy 28.2 kcal/mol
* C[C@H]1[C@H]2ON[C@@]12CS, barrier 100.3 kcal/mol; reaction energy 47.7 kcal/mol

# CNC1=C(F)C1.FCP1CO1
* CNC1(P2(=CF)CO2)CC1F, barrier 37.3 kcal/mol; reaction energy -15.8 kcal/mol